Lowest calculated barriers found (electronic energies, gas phase; reactants and products apart; closed-shell steps only)

reaction, barrier, reaction energy (kcal/mol)
OC(O)C1=CC1.S=CC1C=CC1>>OC(O)[C@@H]1C[C@H]1[C@H]1C=C[C@@H]1C=S  20.7 ± 0.8  -54.4 ± 0.8
C=CC(=C)OC.C=Cc1cccs1>>COC1=CCC(c2cccs2)CC1  24.5 ± 0.9  -37.7 ± 0.9
C=CC(=C)OC.C=Cc1cccs1>>COC1=CCCC(c2cccs2)C1  25.2 ± 0.9  -37.2 ± 0.9
C=CC(=C)OC.C=Cc1cccs1>>C=C[C@@]12CC(OC)=CC[C@@H]1C=CS2  34.3 ± 0.9  -16.9 ± 0.9
OCC/C=C/C1CO1>>C=CCC1CO1.C=O  49.0 ± 0.3  +21.8 ± 0.3
OCC/C=C/C1CO1>>O=CC/C=C/CCO  53.4 ± 2.0  -20.6 ± 0.3
OCC/C=C/C1CO1>>O=C/C=C\CCCO  64.8 ± 2.0  -21.5 ± 0.3
OCC/C=C/C1CO1>>CC(=O)/C=C/CCO  65.7 ± 2.0  -29.4 ± 0.3
OCC/C=C/C1CO1>>OC/C=C\C=C/CO  69.8 ± 0.5  -8.4 ± 0.3
OCC/C=C/C1CO1>>C=C/C=C/C1CO1.O  71.2 ± 0.3  +8.7 ± 0.3
OCC/C=C/C1CO1>>C1C[C@@H](C[C@H]2CO2)O1  73.2 ± 0.3  +9.9 ± 0.3
C#CCCC(CN)C1CCC1>>C#CCCC(=C)C1CCC1.N  73.7 ± 0.8  +12.6 ± 0.8
C=C=CC/C(CC)=N/C(C)=S>>C=C=CCC(=C/C)/N=C(/C)S  27.0 ± 0.8  +3.2 ± 0.8
C=CONC=O.O/C(F)=C\CS>>C[C@@H](ONC=O)[C@H](CS)C(=O)F  27.4 ± 0.8  -45.5 ± 0.8
C=CONC=O.O/C(F)=C\CS>>C=CO/N=C\O[C@@H](CS)[C@H](O)F  53.3 ± 0.9  -10.0 ± 0.8
C=CCF.F>>CC(F)CF  46.4 ± 0.4  -16.5 ± 0.4
C=CCF.F>>FCCCF  48.7 ± 0.3  -14.7 ± 0.3
NCC(CO)C[N+](=O)[O-]>>C=C(CN)CO.O=NO  52.9 ± 0.6  +20.0 ± 0.6
NCC(CO)C[N+](=O)[O-]>>[NH2+]=CC(CO)CN([O-])O  55.5 ± 2.1  +54.8 ± 2.1
NCC(CO)C[N+](=O)[O-]>>NCC(CO)CON=O  66.3 ± 0.7  +4.3 ± 0.6
NCC(CO)C[N+](=O)[O-]>>NCC(/C=[N+](/[O-])O)CO  72.0 ± 0.6  +16.5 ± 0.6